Calculated reaction path (gas phase, no zero-point energy; ±3 kJ/mol)

N#C/C=C(/N)NP → N#CC/C(N)=[NH+]\[PH-] ([1,4] hydrogen shift)

Reactant (Å):
N 2.38 1.42 1.23
C 1.35 0.88 1.22
C 0.09 0.25 1.25
C -0.64 -0.05 0.14
N -1.95 -0.45 0.26
N -0.16 -0.03 -1.16
P 1.38 -0.50 -1.76
H -0.34 0.04 2.21
H -2.46 -0.68 -0.57
H -2.49 -0.02 0.99
H -0.88 0.01 -1.86
H 1.70 -1.45 -0.76
H 2.21 0.49 -1.20

Transition state (Å), 142 kJ/mol above it:
N 2.04 1.70 1.37
C 1.30 0.82 1.19
C 0.41 -0.29 0.95
C -0.60 -0.10 -0.06
N -1.91 -0.02 0.25
N -0.19 -0.21 -1.31
P 1.44 -0.82 -1.69
H 0.03 -0.71 1.88
H -2.61 -0.03 -0.47
H -2.17 0.35 1.15
H -0.88 -0.14 -2.04
H 1.22 -1.02 0.07
H 2.12 0.36 -1.30

Product (Å), at 94 kJ/mol:
N 1.65 2.03 1.36
C 1.15 1.00 1.18
C 0.47 -0.27 0.97
C -0.52 -0.20 -0.14
N -1.84 0.06 0.18
N -0.15 -0.49 -1.36
P 1.40 -0.86 -2.12
H -0.04 -0.56 1.89
H -2.41 0.42 -0.58
H -1.97 0.61 1.01
H -0.91 -0.52 -2.03
H 1.21 -1.04 0.71
H 2.16 -0.28 -1.08

Bond lengths, start to saddle to product (Å; atoms in order): P7-H12 1.41, 1.79, 2.85; C3-H12 3.09, 1.40, 1.09


CN[C@H]1C(SC)=C[C@@H](C)[Si@H]1S → C/C=C/[C@@H](SC)[C@H](NC)[SiH]=S

Reactant (Å):
C 1.80 0.20 -2.40
N 1.01 -0.55 -1.44
C 0.17 0.31 -0.62
C -1.00 -0.44 -0.01
S -1.96 -1.53 -1.02
C -2.44 -0.39 -2.34
C -1.24 -0.33 1.31
C -0.33 0.52 2.17
C 0.08 -0.20 3.46
Si 1.04 0.96 0.96
S 2.82 -0.18 1.17
H 2.38 -0.49 -3.01
H 1.20 0.84 -3.05
H 2.51 0.83 -1.86
H 0.43 -1.24 -1.91
H -0.23 1.15 -1.21
H -3.04 0.42 -1.94
H -1.57 0.01 -2.85
H -3.03 -0.97 -3.04
H -2.08 -0.84 1.75
H -0.87 1.44 2.44
H 0.65 -1.10 3.23
H -0.80 -0.50 4.03
H 0.69 0.44 4.09
H 1.35 2.40 0.96
H 2.40 -0.91 0.11

Transition state (Å), 209 kJ/mol above it:
C 1.68 0.91 -2.64
N 1.09 -0.20 -1.92
C 0.41 0.21 -0.73
C -0.29 -0.97 -0.04
S -1.12 -2.23 -0.99
C -2.50 -1.23 -1.62
C -0.76 -0.63 1.25
C -0.22 0.55 1.84
C -0.25 0.70 3.34
Si 1.53 0.54 0.79
S 2.60 -1.15 1.07
H 2.11 0.55 -3.58
H 0.97 1.72 -2.86
H 2.49 1.33 -2.05
H 0.48 -0.75 -2.52
H -0.32 1.02 -0.89
H -3.13 -0.88 -0.80
H -2.13 -0.39 -2.20
H -3.08 -1.88 -2.27
H -1.23 -1.41 1.85
H -0.52 1.44 1.29
H 0.23 -0.15 3.82
H -1.27 0.78 3.72
H 0.29 1.60 3.65
H 2.12 1.88 1.03
H 0.78 -1.51 0.44

Product (Å), at 86 kJ/mol:
C 1.96 0.55 -2.75
N 1.37 -0.52 -1.97
C 0.76 -0.05 -0.74
C 0.02 -1.20 -0.05
S -1.32 -1.92 -1.06
C -2.47 -0.54 -1.14
C -0.46 -0.85 1.33
C -0.74 0.38 1.76
C -1.18 0.70 3.15
Si 2.05 0.54 0.52
S 3.54 -0.52 1.17
H 2.30 0.16 -3.70
H 1.28 1.39 -2.93
H 2.84 0.94 -2.23
H 0.66 -1.01 -2.51
H 0.06 0.79 -0.91
H -2.75 -0.21 -0.14
H -2.06 0.29 -1.70
H -3.35 -0.91 -1.66
H -0.58 -1.69 2.01
H -0.67 1.22 1.07
H -1.22 -0.19 3.77
H -2.16 1.18 3.15
H -0.48 1.41 3.62
H 1.82 1.95 0.89
H 0.73 -2.03 0.03

Changing bonds at start, saddle and product (Å; atoms numbered as listed): C8-Si10 1.89, 2.05, 3.06; S11-H26 1.36, 1.96, 3.39; C4-H26 3.43, 1.29, 1.09